[1,4] hydrogen shift: 12 computed examples (gas phase, no zero-point energy; closed-shell steps only)

(barrier, reaction energy; kJ/mol)
CC(=N)C(=S)C#N>>C=C([NH-])C(=[SH+])C#N  258 ± 9  +201 ± 9
C/C(=C/N=O)C(O)=C(N)N>>C/C(CN=O)=C(/[O-])C(N)=[NH2+]  166 ± 3  +55 ± 3
C=N/C=C(\C)[SiH2]C(N)S>>C=[N+]=C[C@H](C)[SiH2][C@@H](N)[S-]  192 ± 9  +176 ± 9
CON(C=C=NN)CC(C)N>>CON(CC#[N+][NH-])CC(C)N  255 ± 3  +33 ± 3
N#CC([O-])CC=O>>N#CC(=O)C[CH-]O  223 ± 9  +149 ± 9
CC1=CC(CC=S)N=C1C>>CC1=C(C)[N-]C(CC#[S+])C1  232 ± 9  +216 ± 9
CCOC(=C=O)C=S>>C/C=[O+]/C(C=O)=C/[S-]  158 ± 3  +129 ± 2
CN/C(C)=C\P>>C=[NH+][C-](C)CP  341 ± 2  +133 ± 2
CC(N)=C=C(O)C(C)O>>CC(=[NH2+])/C=C(\O)C(C)[O-]  145 ± 3  +129 ± 3
C=C=C(C(=C)N)N(S)CC>>C=C/C(C(=C)N)=[N+](\[S-])CC  76 ± 3  -79 ± 3
C/[O+]=C(\O)COc1ccccc1>>COC(=O)C[OH+]c1ccccc1  32 ± 2  +24 ± 2
O=C1CCC1[SiH3]>>[OH+]=C1CCC1[SiH2-]  246 ± 2  +197 ± 2